Computed reactions and their energies (gas phase, electronic energies; products apart; machine-learned potential, ±1.3 kJ/mol)

{"reactant": "C=CC(C)/C=C/CC", "reactions_kj_mol": [{"product": "C/C=C\\[C@@H]1[C@H](C)[C@@H]1C", "reaction_energy": 24}, {"product": "CC[C@@H]1C[C@H]2[C@@H](C)[C@@H]12", "reaction_energy": 46}, {"product": "C=C[C@@]1(C)C[C@@H]1CC", "reaction_energy": 22}, {"product": "C=C[C@@]1(C)C[C@H]1CC", "reaction_energy": 15}, {"product": "C#CCC.C/C=C\\C", "reaction_energy": 143}, {"product": "C#C.C/C=C\\CCC", "reaction_energy": 164, "type": "loss of acetylene"}]}